Isomers by computed energy, kcal/mol (electronic energies, gas phase; best shapes found; ±0.6 kcal/mol)

| isomer | energy |
|---|---|
| CN[C@]1(F)P[C@@H](O)C1=O | 0.0 |
| CNC(F)(P)C(=O)C=O | 6.2 |
| CN[C@]1(F)P[C@@]1(O)C=O | 7.0 |

| isomer | energy |
|---|---|
| BrC1=CNSCC1 | 0.0 |
| BrCC1=CNSC1 | 2.5 |
| N=CC(Br)CC=S | 6.3 |
| N/C=C(/Br)CC=S | 6.9 |

| isomer | energy |
|---|---|
| CC1(Cl)CNCC1=O | 0.0 |
| CC1(C(=O)Cl)CNC1 | 12.0 |
| C=NC/C(C)=C(\O)Cl | 20.9 |

| isomer | energy |
|---|---|
| C/N=C/CC(N)BP | 0.0 |
| NC/C=C/C(N)BP | 0.2 |
| N[C@H](BP)C[C@@H]1CN1 | 11.1 |

| isomer | energy |
|---|---|
| COC(N)C(N)=O | 0.0 |
| COC(N)C(=N)O | 12.9 |
| N[C@H]1OC[C@@]1(N)O | 21.8 |
| CO/C(N)=C(\N)O | 23.3 |
| CO[C@H]1N[C@]1([NH3+])[O-] | 59.1 |

| isomer | energy |
|---|---|
| OC(=S)C1=COCC1 | 0.0 |
| O=C(S)C1=COCC1 | 0.4 |
| C/C=C(\C=O)C(O)=S | 4.7 |
| O=CC1(C(O)=S)CC1 | 9.2 |